[1,3] hydrogen shift, calculated (gas phase, no zero-point energy; closed-shell steps only; machine-learned potential)

(barrier, reaction energy; kcal/mol)
- [BH3-]/[O+]=C(/C=C)CC(=O)OC → BOC(C=C)CC(=O)OC: 15.0 ± 0.7, -34.4 ± 0.7
- CC(=O)ONC(=S)NBr → CC(=O)ON/C(S)=N\Br: 29.1 ± 0.6, 3.4 ± 0.6
- NC(=S)NOC(F)(F)F → N/C(S)=N\OC(F)(F)F: 32.5 ± 0.6, 4.4 ± 0.6
- O=CNC(=S)NCCl → O=C/N=C(/S)NCCl: 36.7 ± 0.6, 16.2 ± 0.6
- CC(=O)NNC(=S)NCF → CC(=O)N/N=C(/S)NCF: 36.8 ± 0.7, 9.7 ± 0.7
- CC(=O)ONC(=S)NC1CCC1 → CC(=O)ON/C(S)=N\C1CCC1: 41.5 ± 0.9, 16.1 ± 0.8
- C[Si](C)(C)NC(=S)NC(F)(F)F → C[Si](C)(C)/N=C(/S)NC(F)(F)F: 42.1 ± 0.8, 18.3 ± 0.8
- N#Cc1ccc(NC(=S)NC2CC2)cc1 → N#Cc1ccc(/N=C(\[S-])[NH2+]C2CC2)cc1: 43.0 ± 1.1, 23.7 ± 1.1
- COCNC(=S)NC(C)(C)C → COC[NH2+]/C([S-])=N/C(C)(C)C: 44.3 ± 0.8, 26.0 ± 0.8
- NC1=C2OCC2O1 → N=C1O[C@@H]2CO[C@H]12: 45.3 ± 0.5, -45.8 ± 0.5
- CP(C)NC(=S)Nc1ccc(C(F)(F)F)cc1 → CP(C)[NH2+]/C([S-])=N/c1ccc(C(F)(F)F)cc1: 45.7 ± 1.2, 27.0 ± 1.2
- C=CNC(=S)Nc1ccccc1 → C=C/N=C(\[S-])[NH2+]c1ccccc1: 47.7 ± 0.8, 28.3 ± 0.8
- C=NC(=S)CC#N → C=N/C(S)=C/C#N: 58.4 ± 0.5, 1.9 ± 0.5
- CCC(C)/C(F)=C(/C)O → CC[C@@H](C)[C@@H](F)C(C)=O: 60.4 ± 0.6, -12.4 ± 0.6
- CC(=[OH+])/C(CC(F)(F)F)=N\O → CC(=[OH+])C(CC(F)(F)F)N=O: 72.6 ± 0.8, 21.9 ± 0.8